Computed reactions and their energies (gas phase, electronic energies; machine-learned potential, ±0.6 kcal/mol)

COC(C)(O)C1=C2[CH-][NH+]21

| product | reaction energy (kcal/mol) | kind |
|---|---|---|
| COC(C)(O)C#CC=N | -89.2 |  |
| C#CC(=N)C(C)(O)OC | -92.7 |  |
| C[C@]1(O)OC[C@@]12C=CN2 | -90.0 |  |